Computed activation energies (gas phase, electronic energies; closed-shell steps only)

C[C:2](C)(C=[CH2:1])[CH:3](C)C=[O:4]>>C[C:2](C)=C[CH2:1][O:4]/C=[CH:3]\C
broken C2–C3; formed C1–O4
activation energy 186 ± 2 kJ/mol

CC(C)([CH:2]=[CH2:1])[CH:3](C)C=[O:4]>>CC1(C)[CH2:2][CH2:1][O:4]C=[C:3]1C
broken C3–H5; formed C1–O4, C2–H5
activation energy 267 ± 2 kJ/mol

CC(C)([CH:2]=[CH2:1])[CH:3](C)C=[O:4]>>CC1(C)[CH:2]([CH3:1])[O:4]C=[C:3]1C
broken C3–H5; formed C1–H5, C2–O4
activation energy 268 ± 2 kJ/mol

CC(C)(C=[CH2:1])[CH:2](C)C=[O:3]>>CC(C)(C=[CH2:1])/[C:2](C)=C\[OH:3]
broken C1–H4, C2–H5; formed C1–H5, O3–H4
activation energy 274 ± 2 kJ/mol

C=[CH:1][C:2](C)(C)[CH:3](C)C=[O:4]>>C/[CH:3]=C\[OH:4].C=[C:1]=[C:2](C)C
broken C1–H5, C2–C3; formed O4–H5
activation energy 287 ± 2 kJ/mol

C=CC(C)(C)[CH:1]([CH3:2])[CH:3]=O>>C=CC(C)(C)[CH:1]=[CH2:2].O=[CH2:3]
broken C1–C3, C2–H4; formed C3–H4
activation energy 335 ± 2 kJ/mol

* * *

C#C/[CH:1]=C(\[O-])O[N+:2](=C)[O-:3]>>C#C[CH:1](C(=O)O[N:2]=C)[O-:3]
broken N2–O3; formed C1–O3
activation energy 231 ± 9 kJ/mol